Lowest calculated barriers found (gas phase, no zero-point energy; relative to separate molecules)

reaction, reaction energy, barrier (kcal/mol)
CC#COCl.O/C(Cl)=C1/CS1>>CC(=C=O)C1(C(O)(Cl)Cl)CS1  -110 ± 1  6 ± 2